Easiest reactions found, calculated (electronic energies, gas phase; products apart; closed-shell steps only; ±0.04 eV)

**CN(CCC#N)C(=O)COC(F)(F)F**

| product | barrier (eV) | reaction energy (eV) | kind |
|---|---|---|---|
| C/N=C(/O)COC(F)(F)F.C=CC#N | 2.88 | 1.46 |  |
| CN1CC=C=NC1(O)COC(F)(F)F | 3.04 | 2.73 |  |
| C/N=C(\COC(F)(F)F)OCCC#N | 3.15 | 0.79 | [1,3] shift of a group |
| C=CC#N.CNC(=O)COC(F)(F)F | 3.24 | 0.71 |  |
| CN(CC=C=N)C(=O)COC(F)(F)F | 4.12 | 1.23 |  |

* * *

**CC(C)C1C(=N)CON1C**

| product | barrier (eV) | reaction energy (eV) | kind |
|---|---|---|---|
| C=NC(C(=N)CO)C(C)C | 2.44 | -1.15 |  |
| CC(C)C1C([NH-])=CO[NH+]1C | 2.68 | 2.21 | hydrogen shift |
| CC(C)CN(C)OCC#N | 4.24 | 0.10 |  |